Computed reactant, transition state and product (gas phase, no zero-point energy; ±0.02 eV)

C#CCCc1cccc(O)c1 → OC1=C[C@@H]2C=C3CCC(=C2)[C@@H]13

Reactant (Å):
C -0.4 -0.6 -1.2
C -1.7 -0.1 -1.6
C -2.6 0.3 -0.6
C -2.2 0.3 0.7
C -0.9 -0.2 1.1
C -0.0 -0.6 0.1
C 1.4 -1.1 0.5
O -3.1 0.7 1.6
C 2.3 0.1 0.8
C 2.5 0.9 -0.4
C 2.7 1.5 -1.4
H 0.3 -0.9 -2.0
H -1.9 -0.1 -2.6
H -3.5 0.7 -0.9
H -0.6 -0.2 2.1
H 1.3 -1.7 1.4
H 1.8 -1.7 -0.2
H -2.7 0.6 2.5
H 3.3 -0.3 1.1
H 1.9 0.7 1.6
H 2.8 2.1 -2.3

Transition state (Å), 3.27 eV above it:
C -0.4 -1.1 -1.2
C -0.9 0.2 -1.7
C -1.9 0.8 -0.8
C -1.7 0.7 0.5
C -0.5 0.1 0.9
C -0.1 -1.1 0.1
C 1.3 -1.5 0.7
O -2.5 1.4 1.4
C 2.0 -0.1 0.9
C 1.0 0.8 0.2
C 0.8 1.2 -1.0
H 0.2 -1.7 -1.9
H -1.0 0.3 -2.7
H -2.7 1.5 -1.3
H -0.3 0.0 2.0
H 1.2 -2.1 1.6
H 1.8 -2.1 -0.1
H -2.2 1.1 2.3
H 3.0 -0.1 0.5
H 2.0 0.1 2.0
H 1.4 1.7 -1.8

Product (Å), at 2.27 eV:
C -0.3 -1.0 -1.2
C -0.7 0.4 -1.6
C -1.9 1.0 -0.8
C -1.7 0.8 0.5
C -0.4 0.2 0.9
C -0.1 -1.1 0.1
C 1.3 -1.5 0.7
O -2.6 1.2 1.4
C 2.0 -0.0 0.8
C 0.8 0.8 0.3
C 0.6 1.1 -1.0
H 0.1 -1.7 -1.9
H -0.8 0.6 -2.7
H -2.7 1.4 -1.3
H -0.3 0.1 2.0
H 1.2 -1.9 1.7
H 1.8 -2.2 0.0
H -2.3 0.9 2.3
H 2.9 0.0 0.2
H 2.2 0.2 1.8
H 1.5 1.3 -1.7

Bond lengths, start to saddle to product (Å; atoms in order): C2–C11 4.68, 2.19, 1.56; C5–C10 3.94, 1.84, 1.54


CC=C=CC(=C=S)CC → CC#C/C=C(\C=S)CC ([1,5] hydrogen shift)

Reactant (Å):
C -2.5 -2.4 1.1
C -1.9 -2.0 -0.2
C -1.2 -0.9 -0.4
C -0.4 0.1 -0.7
C 1.0 0.2 -0.5
C 1.7 -0.8 -0.1
S 2.6 -2.0 0.4
C 1.7 1.6 -0.8
C 1.4 2.6 0.2
H -2.2 -1.7 1.9
H -3.6 -2.4 1.0
H -2.2 -3.4 1.4
H -2.0 -2.7 -1.0
H -0.9 1.0 -1.0
H 2.8 1.4 -0.9
H 1.3 1.9 -1.8
H 1.8 3.6 -0.1
H 1.8 2.4 1.2
H 0.3 2.8 0.3

Transition state (Å), 1.81 eV above it:
C -2.1 -2.5 1.2
C -1.7 -1.4 0.2
C -2.0 -0.2 -0.0
C -1.1 0.8 -0.6
C 0.2 0.4 -0.5
C 0.6 -0.9 -0.1
S 1.6 -1.7 0.8
C 1.3 1.3 -1.1
C 1.9 2.2 0.0
H -2.6 -2.1 2.0
H -2.7 -3.3 0.7
H -1.1 -3.0 1.5
H -0.7 -1.6 -0.4
H -1.5 1.6 -1.1
H 2.1 0.7 -1.5
H 0.9 1.9 -1.9
H 2.7 2.8 -0.4
H 2.3 1.5 0.8
H 1.2 2.8 0.4

Product (Å), at -0.42 eV:
C -3.3 -2.3 1.0
C -2.4 -1.4 0.5
C -1.6 -0.6 0.0
C -0.7 0.4 -0.5
C 0.7 0.2 -0.5
C 1.3 -1.0 -0.1
S 2.9 -1.4 -0.1
C 1.5 1.3 -1.1
C 2.1 2.2 0.0
H -3.9 -1.9 1.8
H -4.0 -2.7 0.3
H -2.8 -3.2 1.5
H 0.6 -1.7 0.3
H -1.1 1.3 -0.9
H 2.4 0.9 -1.7
H 0.9 1.9 -1.8
H 2.7 3.0 -0.4
H 2.7 1.6 0.7
H 1.3 2.7 0.6

Changing bonds at start, saddle and product (Å; atoms numbered as listed): C2–H13 1.09, 1.27, 2.96; C6–H13 4.33, 1.49, 1.09


CN1SS1 → CN=S=S (ring opening)

Reactant (Å):
C 0.8 -0.1 0.1
N -0.4 -0.2 -0.8
S -1.8 -0.7 0.2
S -1.5 1.2 -0.5
H 1.5 0.6 -0.4
H 0.6 0.3 1.1
H 1.2 -1.1 0.2

Transition state (Å), 1.02 eV above it:
C 0.9 -0.2 0.0
N -0.3 -0.1 -0.8
S -1.7 -0.5 0.0
S -2.0 1.4 -0.3
H 1.7 -0.0 -0.6
H 0.9 0.6 0.8
H 0.9 -1.1 0.6

Product (Å), at -0.70 eV:
C 1.0 -0.3 0.1
N -0.1 0.6 -0.4
S -1.5 0.1 0.1
S -2.9 1.3 -0.5
H 1.5 -0.7 -0.8
H 1.7 0.3 0.7
H 0.6 -1.2 0.7

Changing bonds at start, saddle and product (Å; atoms numbered as listed): N2–S4 1.76, 2.33, 2.89